Calculated reaction energies (gas phase, no zero-point energy; products apart; closed-shell steps only; ±3 kJ/mol)

From N[C@@H]1C[C@@H]2CC[C@@]1(O)C2
  N.O[C@]12C=C[C@H](CC1)C2   ΔE +87 kJ/mol
  C[C@H]1CCC(=O)[C@H](N)C1   ΔE -18 kJ/mol
  CC[C@@H]1CC(=O)[C@H](N)C1   ΔE -8 kJ/mol
  NCCC1CCC(=O)C1   ΔE +3 kJ/mol
  C[C@@H]1CC[C@](O)(C=N)C1   ΔE +21 kJ/mol
  N=CC[C@@H]1CC[C@@H](O)C1   ΔE +47 kJ/mol

---

From C[C@@H](N=C=O)[C@@](C)(S)CPS
  C[C@H]1N(C=O)P(S)C[C@]1(C)S   ΔE -82 kJ/mol
  C[C@H]1N=C(O)S[C@@]1(C)CPS   ΔE -9 kJ/mol
  C=C(CPS)C(C)N=C=O.S   ΔE +89 kJ/mol
  C/C(=C\PS)C(C)N=C=O.S   ΔE +87 kJ/mol
  C/C=N/C=O.CC(=S)CPS   ΔE +145 kJ/mol
  C/C=N\C=O.C=C(S)CPS   ΔE +172 kJ/mol
  C[C@H]1NC(=O)P(S)C[C@]1(C)S   ΔE -47 kJ/mol
  C[C@H]1N=C(O)C[C@]1(S)CPS   ΔE +6 kJ/mol